Calculated reactions (gas phase, electronic energies; products apart; closed-shell steps only)

C[N:1]1C(F)=N[NH:4][CH2:3][O:2]1>>C/[N:1]=C(\F)N=[NH:4].[O:2]=[CH2:3]
broken N1–O2, C3–N4
barrier 79 ± 2 kJ/mol; ΔE -9 ± 2 kJ/mol

C[N:1]1C(F)=N[NH:4][CH2:3][O:2]1>>C/[N:1]=C(/F)N=[NH:4].[O:2]=[CH2:3]
broken N1–O2, C3–N4
barrier 126 ± 2 kJ/mol; ΔE -1 ± 2 kJ/mol

CN1C(F)=N[NH:3][CH2:2][O:1]1>>CN(/C(F)=N\[N:3]=[CH2:2])[OH:1]
broken O1–C2, N3–H4; formed O1–H4
barrier 150 ± 2 kJ/mol; ΔE 13 ± 2 kJ/mol

CCOCC(C(Br)=[CH2:1])=[CH2:2]>>CCOCC1=C(Br)[CH2:1][CH2:2]1
formed C1–C2
barrier 173 ± 3 kJ/mol; ΔE 20 ± 3 kJ/mol

C=C(Br)C(=[CH2:1])[CH2:2][O:3][CH2:4]C>>C=C(Br)C([CH3:1])=[CH2:2].C[CH:4]=[O:3]
broken C2–O3, C4–H5; formed C1–H5
barrier 198 ± 3 kJ/mol; ΔE 1 ± 3 kJ/mol

C[CH2:3]OCC(C(Br)=[CH2:1])=[CH2:2]>>C[CH:3]1OC/C(=C(\Br)[CH3:1])[CH2:2]1
broken C3–H4; formed C1–H4, C2–C3
barrier 259 ± 9 kJ/mol; ΔE -99 ± 3 kJ/mol

C=C(Br)[C:1](COC[CH3:3])=[CH2:2]>>C=C(Br)[C:1]1([CH3:2])COC[CH2:3]1
broken C3–H4; formed C1–C3, C2–H4
barrier 278 ± 9 kJ/mol; ΔE -69 ± 3 kJ/mol

C#CC(C=C)[NH:1]/C=C\[C:2](F)(F)[F:3]>>C#CC(C=C)/[N:1]=C/C=[C:2](F)F.[FH:3]
broken N1–H4, C2–F3; formed F3–H4
barrier 162 ± 4 kJ/mol; ΔE 103 ± 4 kJ/mol

FC(F)(F)/C=C\N[CH:1](C=[CH2:2])[C:3]#[CH:4]>>FC(F)(F)/C=C\N[C:1]1=C[CH2:2][CH:4]=[CH:3]1
broken C1–H5; formed C2–C4, C3–H5
barrier 264 ± 4 kJ/mol; ΔE -176 ± 4 kJ/mol

C#CC([NH:1]/C=C\C(F)(F)F)[CH:2]=[CH2:3]>>C#C[C@H]1[N:1](/C=C\C(F)(F)F)[C@@H:2]1[CH3:3]
broken N1–H4; formed N1–C2, C3–H4
barrier 308 ± 4 kJ/mol; ΔE 36 ± 4 kJ/mol

Cl/[CH:1]=C\[NH:2][CH:3](C=[CH2:4])c1ccncc1>>Cl[CH:1](C=[NH:2])[CH2:4]/C=[CH:3]\c1ccncc1
broken N2–C3; formed C1–C4
barrier 165 ± 4 kJ/mol; ΔE -33 ± 4 kJ/mol

C=C[CH:3](c1ccnc[cH:4]1)[NH:2]/C=[CH:1]\Cl>>C=C/[CH:3]=C1/C=CN=C[C@@H:4]1[C@@H:1](Cl)C=[NH:2]
broken N2–C3; formed C1–C4
barrier 200 ± 4 kJ/mol; ΔE 78 ± 4 kJ/mol

C=[CH:4][CH:3](c1ccncc1)[NH:2]/C=[CH:1]\Cl>>C=[C:4]=[CH:3]c1ccncc1.Cl[CH2:1]C=[NH:2]
broken N2–C3, C4–H5; formed C1–H5
barrier 270 ± 4 kJ/mol; ΔE 112 ± 4 kJ/mol

N#CC/[CH:1]=C/[NH:2][CH2:3]C=[CH2:4]>>N#CC[CH:1](C=[NH:2])[CH2:4]C=[CH2:3]
broken N2–C3; formed C1–C4
barrier 153 ± 3 kJ/mol; ΔE -29 ± 3 kJ/mol

C=CC[NH:2]/C=[CH:1]/CC#N>>C=CC/[N:2]=C/[CH2:1]CC#N
broken N2–H3; formed C1–H3
barrier 277 ± 3 kJ/mol; ΔE -10 ± 3 kJ/mol

N#CC/[CH:1]=C/[NH:2]C[CH:3]=[CH2:4]>>N#CC[CH:1]1C=[N:2]C[CH2:3][CH2:4]1
broken N2–H5; formed C1–C4, C3–H5
barrier 287 ± 3 kJ/mol; ΔE -96 ± 3 kJ/mol

C=[CH:4][CH2:3][NH:2]/C=[CH:1]/CC#N>>C=[C:4]=[CH2:3].N#CC[CH2:1]C=[NH:2]
broken N2–C3, C4–H5; formed C1–H5
barrier 293 ± 3 kJ/mol; ΔE 113 ± 3 kJ/mol

N#CC/[CH:1]=C/[NH:2][CH2:3][CH:4]=[CH2:5]>>N#CC[CH:1](C=[NH:2])[CH:4]1[CH2:3][CH2:5]1
broken N2–C3; formed C1–C4, C3–C5
barrier 309 ± 3 kJ/mol; ΔE -3 ± 3 kJ/mol

C=CCN/C=C/[CH2:1][C:2]#[N:3]>>C=CCN/C=C/[CH:1]1[CH:2]=[N:3]1
broken C1–H4; formed C1–N3, C2–H4
barrier 323 ± 9 kJ/mol; ΔE 185 ± 3 kJ/mol

OCC/[CH:1]=C/[NH:2][CH:3](F)C=[CH2:4]>>OCC[CH:1](C=[NH:2])[CH2:4]/C=[CH:3]/F
broken N2–C3; formed C1–C4
barrier 173 ± 3 kJ/mol; ΔE 2 ± 3 kJ/mol

C=C[CH:2]([NH:1]/C=C/CCO)[F:3]>>C=C/[CH:2]=[N:1]/C=C/CCO.[FH:3]
broken N1–H4, C2–F3; formed F3–H4
barrier 188 ± 3 kJ/mol; ΔE 31 ± 3 kJ/mol

C=CC(F)N/[CH:1]=C/[CH2:2][CH2:3][OH:4]>>C=CC(F)N[CH2:1]C=[CH2:2].[CH2:3]=[O:4]
broken C2–C3, O4–H5; formed C1–H5
barrier 219 ± 3 kJ/mol; ΔE 102 ± 3 kJ/mol

C=C[CH:2](F)N/C=[CH:1]/CCO>>C=C[C-:2](F)/[NH+]=C/[CH2:1]CCO
broken C2–H3; formed C1–H3
barrier 334 ± 3 kJ/mol; ΔE 129 ± 3 kJ/mol

C=CC(F)N/C=C/[CH2:1][CH2:2][OH:3]>>C=CC(F)N/C=C/[CH3:1].[CH2:2]=[O:3]
broken C1–C2, O3–H4; formed C1–H4
barrier 388 ± 3 kJ/mol; ΔE 81 ± 3 kJ/mol

CCC[CH:3]([N:2](O)N=[CH2:1])[CH3:4]>>CCC[CH:3]=[CH2:4].O/[N:2]=N/[CH3:1]
broken N2–C3, C4–H5; formed C1–H5
barrier 211 ± 3 kJ/mol; ΔE 45 ± 3 kJ/mol

CCC[CH:5](C)[N:3]([N:2]=[CH2:1])[OH:4]>>CCC[C:5](C)=[NH:3].[CH:1]#[N:2].[OH2:4]
broken C1–H6, N2–N3, N3–O4, C5–H7; formed N3–H7, O4–H6
barrier 303 ± 3 kJ/mol; ΔE -149 ± 3 kJ/mol

CO[CH:1]([CH3:2])[S:3]Cl>>CO[CH:1]=[CH2:2].Cl[SH:3]
broken C1–S3, C2–H4; formed S3–H4
barrier 221 ± 2 kJ/mol; ΔE 109 ± 2 kJ/mol

CO[CH:1](C)[S:2][Cl:3]>>CO[C:1](C)=[S:2].[ClH:3]
broken C1–H4, S2–Cl3; formed Cl3–H4
barrier 242 ± 2 kJ/mol; ΔE -14 ± 2 kJ/mol

CO[CH:1]([CH3:2])[S:3][Cl:4]>>CO[CH:1]([S:3][CH3:2])[Cl:4]
broken C1–C2, S3–Cl4; formed C1–Cl4, C2–S3
barrier 243 ± 2 kJ/mol; ΔE 0 ± 2 kJ/mol

C[O:1][CH:2](SCl)[CH3:3]>>C[OH:1].ClS[CH:2]=[CH2:3]
broken O1–C2, C3–H4; formed O1–H4
barrier 309 ± 2 kJ/mol; ΔE 89 ± 2 kJ/mol

C[CH:3](SCl)[O:2][CH3:1]>>C[C:3](SCl)=[O:2].[CH4:1]
broken C1–O2, C3–H4; formed C1–H4
barrier 370 ± 9 kJ/mol; ΔE -35 ± 2 kJ/mol